Computed reactions, easiest found (electronic energies, gas phase; closed-shell steps only)

From CC1=CPOO1
  CC(=O)/C=[PH+]\[O-]   ΔE = -54.5 ± 0.4 kcal/mol, barrier 2.3 ± 0.5 kcal/mol  (ring opening)

From CC1=C(C#N)C(=O)CCC1C
  C[C@@H]1[C@@H]2CCC(=O)[C@@]1(C#N)C2   ΔE = 13.1 ± 0.8 kcal/mol, barrier 77.4 ± 2.1 kcal/mol
  C=C[C@@H](C)[C@@H](C)C(=C=O)C#N   ΔE = 33.1 ± 0.8 kcal/mol, barrier 80.3 ± 2.1 kcal/mol
  C=CC(C)/C(C)=C(/C#N)C=O   ΔE = 30.3 ± 0.8 kcal/mol, barrier 89.3 ± 0.8 kcal/mol
  C[C@@]12C[C@@H]1CCC(O)=C2C#N   ΔE = 15.5 ± 0.8 kcal/mol, barrier 91.0 ± 2.2 kcal/mol

From BC1CCC(=C=C)C=C1O
  C=C=C1C=C(O)CBCC1   ΔE = -9.3 ± 0.7 kcal/mol, barrier 42.4 ± 0.7 kcal/mol
  C=C1B[C@@H]2CCC1=C[C@H]2O   ΔE = 20.5 ± 0.7 kcal/mol, barrier 58.0 ± 0.7 kcal/mol

From O=C1[C@@H]2[Si@@H]1[C@]2(F)Cl
  O=C1C=C(F)[SiH]1Cl   ΔE = -61.0 ± 0.6 kcal/mol, barrier 18.0 ± 0.5 kcal/mol